Partners for CC(=O)NCC(=O)O: lowest calculated barriers found (gas phase, no zero-point energy; relative to separate molecules; products apart, ions in contact; machine-learned potential, ±4 kJ/mol)

barrier and reaction energy in kJ/mol
hydrogen chloride → C/C(O)=[NH+]/CC(=O)O.[Cl-]   17   4
performic acid → CC(=O)NCC(=O)OC(O)OO   80   12
formonitrile oxide → CC1(NCC(=O)O)OC=NO1   90   -93
dimethylamine → C/C(O)=N/CC(=O)O.CNC   99   58
methyl vinyl ether → COC(C)OC(=O)CNC(C)=O   110   -83
trimethylphosphine → C/C(=N/CC(=O)O)O[PH](C)(C)C   127   96
cyclopentadiene → CC(=O)NC[C@@]1(O)O[C@H]2C=C[C@@H]1C2   128   16
methyl azide → CC(=O)NCC1(O)ON=NN1C   147   45
trimethylamine → CC(=O)N/C=C(\[O-])O.C[NH+](C)C   147   80
ammonia → CC(=O)NCC(N)(O)O   153   2
ethanol → CCOC(C)(O)NCC(=O)O   163   22